Computed reactions, easiest found (gas phase, electronic energies; reactants and products apart; closed-shell steps only)

Start: C=C(NC)C(C)(Br)SS
- CN[C@@]1(C)SS[C@]1(C)Br: Ea = 20.5 ± 0.6 kcal/mol   ΔE -3.5 ± 0.7 kcal/mol
- Br.C=C(NC)C(C)=S=S: Ea = 26.7 ± 0.6 kcal/mol   ΔE 18.2 ± 0.7 kcal/mol


Start: CN1OC(=O)C(F)=C=C1F
- C/N=C(\F)C#CF.O=C=O: Ea = 18.0 ± 2.1 kcal/mol   ΔE -47.2 ± 0.7 kcal/mol


Start: CCC(=O)SOCC1=NCC1
- C=NC(=C)COSC(=O)CC: Ea = 37.7 ± 0.8 kcal/mol   ΔE -2.8 ± 0.8 kcal/mol
- CCC(O)=S.O=CC1=NCC1: Ea = 56.6 ± 0.8 kcal/mol   ΔE -0.4 ± 0.8 kcal/mol
- C/C=C(/O)SOCC1=NCC1: Ea = 71.2 ± 0.8 kcal/mol   ΔE 17.5 ± 0.8 kcal/mol
- CCC(=O)SO/C=C1\CCN1: Ea = 72.0 ± 0.8 kcal/mol   ΔE 5.1 ± 0.8 kcal/mol
- CCC12CCN=C(COS1)O2: Ea = 85.9 ± 0.8 kcal/mol   ΔE -8.0 ± 0.8 kcal/mol


Start: CC(=N)ON.CN[C@@H]1O[C@@H]1O
- CN[C@@H]1O[C@@H]1OC(C)=N.NO: Ea = 50.1 ± 0.8 kcal/mol   ΔE 3.0 ± 0.8 kcal/mol


Start: CCSN/C(C)=C\Cl
- CC(=N)CCl.CC=S: Ea = 43.1 ± 0.6 kcal/mol   ΔE 10.7 ± 0.6 kcal/mol
- C/C(N)=C/Cl.CC=S: Ea = 62.0 ± 0.6 kcal/mol   ΔE 10.8 ± 0.6 kcal/mol
- C/C(=C/Cl)NS.C=C: Ea = 84.2 ± 0.6 kcal/mol   ΔE 28.4 ± 0.6 kcal/mol
- CC=C=NSCC.Cl: Ea = 85.9 ± 0.6 kcal/mol   ΔE 23.9 ± 0.6 kcal/mol


Start: CCN=C=C=CC(C)O
- CCN=C=C[C@@H]1O[C@@H]1C: Ea = 41.5 ± 2.1 kcal/mol   ΔE -1.6 ± 0.6 kcal/mol
- C#C/C=N/CC.CC=O: Ea = 43.5 ± 0.6 kcal/mol   ΔE 12.8 ± 0.6 kcal/mol
- C/C=N\[C]/C=C/C(C)O: Ea = 55.3 ± 0.7 kcal/mol   ΔE 7.4 ± 0.6 kcal/mol
- CCNC#C[C@@H]1O[C@@H]1C: Ea = 62.9 ± 0.6 kcal/mol   ΔE 12.1 ± 0.7 kcal/mol
- C=CC=C=C=NCC.O: Ea = 70.6 ± 0.6 kcal/mol   ΔE 11.2 ± 0.6 kcal/mol
- C=C=C=NCC.CC=O: Ea = 88.1 ± 0.6 kcal/mol   ΔE 16.9 ± 0.6 kcal/mol
- C.CCN=C=C=CC=O: Ea = 92.0 ± 0.6 kcal/mol   ΔE 10.9 ± 0.6 kcal/mol


Start: C=C(CS)NO.O=NC1=C(O)C1
- CC(CS)(NO)O/N=C1/CC1=O: Ea = 8.9 ± 0.8 kcal/mol   ΔE -43.9 ± 0.9 kcal/mol
- O=N[C@@]1(C/C(CS)=N/O)C[C@H]1O: Ea = 13.8 ± 0.9 kcal/mol   ΔE -62.8 ± 0.8 kcal/mol
- C=C(CSC1(O)C/C1=N/O)NO: Ea = 17.6 ± 0.8 kcal/mol   ΔE -48.0 ± 0.9 kcal/mol


Start: C[C@@H]1C=C(N=O)[C@@]1(C)Cl
- C/C=C/C(N=O)=C(\C)Cl: Ea = 32.2 ± 0.7 kcal/mol   ΔE -6.2 ± 0.6 kcal/mol


Start: CCC(=O)/C(O)=C(/C)Br
- CCC(=O)C(=O)C(C)Br: Ea = 70.2 ± 0.6 kcal/mol   ΔE -5.4 ± 0.6 kcal/mol
- CC(Br)=C=O.CCC=O: Ea = 112.3 ± 0.6 kcal/mol   ΔE 31.0 ± 0.6 kcal/mol


Start: CCO[C@@H](CC)[C@@H](O)OCC
- CCO.CCOC(C=O)CC: Ea = 51.3 ± 0.4 kcal/mol   ΔE 17.0 ± 0.4 kcal/mol
- CCCOCC.CCOC=O: Ea = 87.6 ± 0.5 kcal/mol   ΔE 4.1 ± 0.4 kcal/mol


Start: N=C(Cl)CS.N=COCBr
- Cl.N=C(CS)/N=C/OCBr: Ea = 28.7 ± 0.7 kcal/mol   ΔE -3.3 ± 0.7 kcal/mol
- N=C(Cl)CSC(N)OCBr: Ea = 31.5 ± 0.7 kcal/mol   ΔE -12.3 ± 0.7 kcal/mol
- S/C=C(/Cl)NNCOCBr: Ea = 66.9 ± 0.8 kcal/mol   ΔE 24.8 ± 0.7 kcal/mol
- N=CO.SC/C(Cl)=N/CBr: Ea = 70.8 ± 0.7 kcal/mol   ΔE -5.8 ± 0.7 kcal/mol


Start: CON(C)C(Br)O/C(C)=C/N
- COC(O/C(C)=C/N)N(C)Br: Ea = 40.7 ± 0.8 kcal/mol   ΔE -14.0 ± 0.8 kcal/mol
- C/N=C(/Br)O/C(C)=C/N.CO: Ea = 63.0 ± 0.8 kcal/mol   ΔE -19.4 ± 0.8 kcal/mol